Calculated reaction path (gas phase, electronic energies; ±0.7 kcal/mol)

CC(/C=C/N)(CO)OC=O → C/C(=C/C=[NH2+])CO.O=C[O-] (dissociation)

Start (Å)
C 0.803 -0.337 1.971
C 0.002 -0.301 0.676
C 0.295 0.947 -0.090
C 0.853 1.008 -1.305
N 1.265 2.178 -1.924
C 0.231 -1.635 -0.045
O -0.158 -1.731 -1.390
O -1.385 -0.203 1.208
C -2.442 -0.242 0.417
O -2.479 -0.495 -0.763
H 1.867 -0.323 1.743
H 0.563 0.532 2.579
H 0.567 -1.236 2.542
H 0.090 1.866 0.452
H 1.056 0.106 -1.861
H 1.236 2.156 -2.927
H 0.874 3.027 -1.550
H 1.305 -1.825 -0.021
H -0.252 -2.404 0.568
H -1.052 -1.365 -1.448
H -3.337 -0.014 1.002

Saddle point (Å), 18 kcal/mol above the start
C 0.910 -0.296 2.149
C 0.654 -0.291 0.679
C 0.603 0.911 0.015
C 0.369 1.023 -1.353
N 0.187 2.184 -1.951
C 0.747 -1.654 0.050
O 0.256 -1.789 -1.249
O -1.644 -0.591 1.038
C -2.313 -0.249 0.036
O -1.974 -0.378 -1.170
H 1.894 -0.732 2.340
H 0.882 0.706 2.568
H 0.161 -0.912 2.640
H 0.604 1.820 0.606
H 0.362 0.144 -1.977
H -0.049 2.221 -2.925
H 0.128 3.035 -1.419
H 1.815 -1.901 0.031
H 0.265 -2.348 0.742
H -0.668 -1.428 -1.239
H -3.290 0.231 0.225

Product (Å), +17 kcal/mol from the start
C 1.059 -0.251 2.149
C 0.827 -0.253 0.676
C 0.613 0.923 0.030
C 0.263 1.015 -1.334
N -0.096 2.153 -1.875
C 0.860 -1.627 0.073
O 0.391 -1.767 -1.233
O -1.783 -0.758 0.946
C -2.322 -0.299 -0.072
O -1.844 -0.309 -1.252
H 1.870 -0.931 2.413
H 1.283 0.744 2.528
H 0.144 -0.617 2.618
H 0.578 1.834 0.615
H 0.372 0.167 -1.987
H -0.415 2.177 -2.826
H -0.267 2.962 -1.302
H 1.907 -1.950 0.091
H 0.311 -2.267 0.771
H -0.538 -1.429 -1.237
H -3.309 0.190 0.040

Changing bonds at start, saddle and product (Å; atoms numbered as listed): C2–O8 1.49, 2.34, 2.67


CCC1=NNC=C(Cl)C1 → C=C(Cl)C=N.CCC#N (retro-[4+2] cycloaddition)

Start (Å)
C -1.261 -0.684 -2.242
C -1.430 -0.507 -0.744
C -0.236 0.064 -0.039
N 0.790 0.388 -0.733
N 1.873 0.926 -0.068
C 2.058 0.645 1.282
C 1.016 0.302 2.039
Cl 1.203 -0.025 3.724
C -0.355 0.245 1.458
H -1.034 0.264 -2.725
H -2.175 -1.088 -2.677
H -0.442 -1.366 -2.461
H -1.671 -1.463 -0.271
H -2.285 0.144 -0.531
H 2.694 0.866 -0.644
H 3.063 0.744 1.662
H -0.922 -0.586 1.882
H -0.923 1.155 1.685

Saddle point (Å), 41 kcal/mol above the start
C -1.172 -1.610 -1.915
C -1.316 -0.839 -0.613
C -0.244 0.196 -0.436
N 0.627 0.636 -1.144
N 1.788 1.970 0.334
C 1.993 1.122 1.301
C 0.827 0.565 1.875
Cl 0.989 -0.792 2.926
C -0.398 0.849 1.261
H -1.210 -0.937 -2.769
H -1.968 -2.344 -2.009
H -0.215 -2.128 -1.942
H -1.278 -1.511 0.245
H -2.280 -0.327 -0.561
H 2.647 2.187 -0.165
H 2.964 0.720 1.577
H -1.282 0.385 1.680
H -0.504 1.883 0.952

Product (Å), +4 kcal/mol from the start
C -0.979 -2.356 -1.981
C -0.686 -1.303 -0.915
C 0.572 -0.604 -1.175
N 1.571 -0.063 -1.395
N 1.349 2.995 0.963
C 1.468 1.753 1.207
C 0.339 1.011 1.810
Cl 0.761 -0.551 2.437
C -0.911 1.465 1.876
H -1.044 -1.900 -2.967
H -1.925 -2.846 -1.765
H -0.195 -3.108 -2.006
H -0.614 -1.753 0.073
H -1.479 -0.557 -0.875
H 2.197 3.346 0.524
H 2.355 1.162 0.985
H -1.699 0.890 2.334
H -1.119 2.442 1.467

Bond lengths, start to saddle to product (Å; atoms in order): C3–C9 1.51, 1.82, 3.97; N4–N5 1.38, 2.31, 3.87